Substitution at oxygen: 6 computed examples (gas phase, no zero-point energy; relative to the pair in contact; products in contact; closed-shell steps only; ±0.03 eV)

(barrier, reaction energy; eV)
COOCCCO.[N-]=[N+]=[N-] → C[O-].[N-]=[N+]=NOCCCO: 1.45, 0.96
COOC.C[S-] → COSC.C[O-]: 0.54, -0.92
COOCCC(C)=O.[Cl-] → CC(=O)CCOCl.C[O-]: 1.75, 1.41
COOCC1CCC1.[Cl-] → COCl.[O-]CC1CCC1: 1.70, 1.35
COOCCN.[NH2-] → C[O-].NCCON: 0.82, -0.89
COOCc1ccco1.[Br-] → COBr.[O-]Cc1ccco1: 1.66, 1.34